Isomers by computed energy, kcal/mol (gas phase, no zero-point energy; best shapes found; ±0.6 kcal/mol)

C=C1OC[C@]1(C)[C@@](C)(F)Cl < C#C[C@](C)(CO)[C@@](C)(F)Cl < C#CC(Cl)(CO)C(C)(C)F
0.0, 10.6, 13.3

C[Si]1(C)OC(O)S1 < C[SiH](CS)OC=O < C[SiH](O)CSC=O < C[Si@H]1CS[C@@H](O)O1 < C[SiH2]CSC(=O)O
0.0, 12.7, 14.7, 18.1, 37.8

CCCC1C=CSC1 < CC/C=C1/CCSC1 < C=C(CC=S)CCC < CCC=C1CC(S)C1
0.0, 1.1, 17.8, 22.7

COCN1CCNC1=O < CON1CCCNC1=O < C=CCN(OC)C(N)=O < CON1CCCN=C1O < CONCCCN=C=O < C=CCN/C(O)=N/OC < C=CCN(OC)C(=N)O
0.0, 33.9, 45.1, 47.8, 50.6, 57.6, 61.4